Calculated reactions and barriers (gas phase, no zero-point energy; products apart, ions in contact; closed-shell steps only)

reactant: CCCN(C)/C(=[CH:1]\C)[NH:2][OH:3]
product: CCCN(C)C([CH:1](C)[OH:3])=[NH:2]
bonds: broken N2–O3; formed C1–O3
barrier: 188 ± 9 kJ/mol
reaction energy: -209 ± 3 kJ/mol

reactant: C/C=C(/[NH:1]O)[N:2](C)CCC
product: C/C=C(/[N-:1]O)[NH+:2](C)CCC
bonds: broken N1–H3; formed N2–H3
barrier: 191 ± 3 kJ/mol
reaction energy: 138 ± 3 kJ/mol

reactant: C/C=C(/NO)[N:1](C)[CH2:2][CH2:3]C
product: C/C=C(/NO)[NH:1]C.C[CH:3]=[CH2:2]
bonds: broken N1–C2, C3–H4; formed N1–H4
barrier: 325 ± 3 kJ/mol
reaction energy: 74 ± 3 kJ/mol

reactant: CN(CC[CH3:3])/C(N[OH:2])=[CH:1]\C
product: C/[N+](CC[CH3:3])=C(\N[O-:2])[CH2:1]C
bonds: broken O2–H4, C3–H5; formed C1–H5, C3–H4
barrier: 329 ± 3 kJ/mol
reaction energy: -11 ± 3 kJ/mol

reactant: C/C=[C:1](\N(C)CCC)[NH:2]O
product: CC=[C:1]=[N+](C)CCC.O[NH-:2]
bonds: broken C1–N2
barrier: 338 ± 9 kJ/mol
reaction energy: 318 ± 9 kJ/mol

reactant: Br[C:4]#C[C:3]1=C[CH:2]1[NH2:1]
product: Br[CH:4]=C=[C:3]=C[CH:2]=[NH:1]
bonds: broken N1–H5, C2–C3; formed C4–H5
barrier: 123 ± 2 kJ/mol
reaction energy: -142 ± 2 kJ/mol